Isomers, calculated energies in kJ/mol (gas phase, no zero-point energy; best shapes found; machine-learned potential, ±3 kJ/mol)

isomer,energy
C[C@@]1(F)PCC[C@@H]1C=O,0
C/C(F)=C1/CCPOC1,7
CC1(F)PCC/C1=C\O,27
C/C(F)=C1/CCPC1O,36
C/C(F)=C(\C=O)CCP,54
FC1COC=C1CCP,75
C=C(F)/C(=C\O)CCP,98

isomer,energy
C=C=C1CNCC(C)(S)S1,0
C=CC(=S)CNCC(C)=S,4
C=CC(=S)CNCC(=C)S,19
C=C=C(S)CN/C=C(/C)S,59
C=C=C(S)CNCC(C)=S,67
C=C=C1CNCC(C)([S-])[SH+]1,162

isomer,energy
CNCCC(=O)F,0
CCNCC(=O)F,4
OC1(F)CCNC1,14
C=NCC(C)(O)F,41

isomer,energy
CP1CNCC1=O,0
O=C1CNCPC1,4
OC12CNCP1C2,65
C=NCP1CC1O,124

isomer,energy
CN/C(=C\CO)C(N)=S,0
C/[NH+]=C(\CCO)C(=N)[S-],28
C/[NH+]=C(/CCO)C(=N)[S-],33

isomer,energy
CC1=NCC2N=C12,0
CC1=NCC=N[C]1,7
C=C1NCC2N=C12,30
CC1=C2NC2C=N1,51